Ring opening: 18 computed examples (electronic energies, gas phase; closed-shell steps only)

barrier, reaction energy in kJ/mol
CC(C)N1O[SiH2]C1O → CC(C)/[N+](=C/O)O[SiH2-]: 183 ± 2, 136 ± 2
C=C(C)OP(Br)C1=CNC1 → C=C(C)OP(Br)C(=C)C=N: 121 ± 3, -64 ± 3
NC(=S)C1(Cl)CC=CN1 → C=C/C=[NH+]\C(Cl)=C(/N)[S-]: 291 ± 9, 156 ± 3
C/C(=C/O)N1C=CO1 → CC(=C/O)/N=C\C=O: 91 ± 9, -233 ± 2
CNCC1CC(C)=C1N → C=C(C)/C(N)=C\CNC: 173 ± 3, -7 ± 3
C=C[C@@]1(C)C=N[C@H]1C → C=C/C(C)=C\N=C\C: 121 ± 2, -58 ± 2
ClC1ONS1 → [O-]N/[S+]=C/Cl: 189 ± 8, 78 ± 2
O=C=C=NC1=C2[SiH2]C2C1 → C=C(N=C=C=O)C1=C[SiH2]1: 127 ± 3, -123 ± 3
CC1C=C(NN)N1 → C/C=C\C(=N)NN: 130 ± 2, -97 ± 2
O=CC1=CNC1 → C=C(C=N)C=O: 119 ± 2, -69 ± 2
NC#CC1=CCN1 → C=CC(=N)C#CN: 118 ± 2, -81 ± 2
O=C(Br)C1=NC(=S)C1 → C=C(N=C=S)C(=O)Br: 106 ± 2, -113 ± 2
CC1(CC2=CCO2)C=CNC1 → C=CC(=O)CC1(C)C=CNC1: 120 ± 3, -107 ± 3
NC(=S)C1(Cl)CC=CN1 → C=C/C=[NH+]\C(Cl)=C(\N)[S-]: 258 ± 9, 110 ± 3
CC1(N)CC=C1S → C=C/C(S)=C(\C)N: 115 ± 2, -56 ± 2
CCCC(=O)C1=C(N)N1 → CCCC(=O)C(=N)[C]N: 82 ± 3, -64 ± 3
CNC1=CCC1 → C=CC(=C)NC: 150 ± 2, -37 ± 2
C=C(N)C1(O)CS1 → C=[S+][C-](O)C(=C)N: 205 ± 9, 147 ± 2